[R]C=CC(C)=O with formic acid (addition): computed barriers against R (gas phase, electronic energies; relative to separate molecules; lowest routes found)

R = tert-butyl: CC(=O)/C=C/C(C)(C)C.O=CO → CC(=O)C(CC(C)(C)C)OC=O

R,barrier / kJ/mol,reaction energy / kJ/mol
H,157 ± 1,-65 ± 1
fluoromethyl,164 ± 3,-57 ± 3
aminomethyl,165 ± 3,-51 ± 3
cyclobutyl,172 ± 2,-49 ± 2
tert-butyl,172 ± 2,-47 ± 2
methylthio,173 ± 3,-41 ± 3
propargyl,179 ± 2,-55 ± 2